Calculated reactions, lowest barriers found (gas phase, electronic energies; products apart; closed-shell steps only)

**FCC=C=CC1CCC1**

| product | reaction energy (kcal/mol) | barrier (kcal/mol) | kind |
|---|---|---|---|
| C=C=C=CC1CCC1.F | 18.6 ± 0.6 | 72.9 ± 0.6 | loss of hydrogen fluoride |


**CSC1CSC(=O)C1(C)C**

| product | reaction energy (kcal/mol) | barrier (kcal/mol) | kind |
|---|---|---|---|
| CSC(C=S)C(C)(C)C=O | 31.6 ± 0.7 | 78.1 ± 0.7 |  |
| C=C(SC)C(C)(C)C(=O)S | 23.2 ± 0.7 | 81.5 ± 2.1 |  |
| CS[C@@H]1CS[C@@]2(O)C[C@@]12C | 32.2 ± 0.7 | 83.6 ± 2.1 |  |
| CC1(C)[C@@H]2CS[C@@]1(O)CS2 | 5.6 ± 0.7 | 85.6 ± 0.7 |  |


**C[C@@H]1CC[C@]2(C)ON12**

| product | reaction energy (kcal/mol) | barrier (kcal/mol) | kind |
|---|---|---|---|
| CC(=N)CCC(C)=O | -38.8 ± 0.6 | 48.3 ± 0.6 |  |
| C=C1CCC(C)N1O | 2.0 ± 0.6 | 66.6 ± 0.6 |  |


**O/C=C(/S)CO**

| product | reaction energy (kcal/mol) | barrier (kcal/mol) | kind |
|---|---|---|---|
| C=C(S)C=O.O | 1.6 ± 0.4 | 30.5 ± 0.4 | loss of water |
| OC[C@@H]1S[C@@H]1O | -2.4 ± 0.4 | 46.1 ± 0.4 |  |
| C=C1SC1O.O | 19.7 ± 0.4 | 50.1 ± 0.4 | loss of water |
| OCC(=S)CO | 2.8 ± 0.4 | 56.1 ± 0.4 | [1,3] hydrogen shift |
| O=C=C(S)CO.[H][H] | 30.6 ± 0.4 | 92.8 ± 0.4 | loss of hydrogen |